Calculated relative energies of isomers, kcal/mol (electronic energies, gas phase; best shapes found; ±2 kcal/mol)

isomer,energy
O=C1C[C@@H]2C(=C=S)S[C@H]12,0.0
[O-]C1=CSC(C#[S+])=CC1,12.8
[O-]C1=CC(C(=S)C#[S+])C1,32.8